Hydrogen shift: 6 computed examples (electronic energies, gas phase; closed-shell steps only; from a machine-learned potential)

(reaction energy, barrier; kcal/mol)
CC1C=COC1 → C[C-]1C=C[OH+]C1: 75.5 ± 0.2, 84.9 ± 0.3
CC1=C2COCC(C1)O2 → CC1=C2COCC([CH-]1)[OH+]2: 43.6 ± 0.4, 71.0 ± 0.4
CO[C@@]1([SiH3])[C@@H](C)N[C@H](C)[C@H]1N → CO[C@]1([SiH3])[C-](N)[C@@H](C)[NH2+][C@@H]1C: 62.5 ± 0.8, 70.8 ± 0.8
C[C@H]1[N+]#C[BH2-]OC2=NS[C@@]21Br → C[C@H]1N=C=[BH-]O[C@@H]2N=[S+][C@]12Br: 28.2 ± 2.1, 65.9 ± 2.2
C=C1CNC(F)=C(SO)O1 → C=C1[CH-][NH+]=C(F)C(SO)O1: 28.2 ± 0.7, 50.4 ± 0.8
CC#CC1C=COC1 → CC#CC1[CH-][O+]=CC1: 47.4 ± 0.3, 67.7 ± 0.3